Isomers by computed energy, kcal/mol (gas phase, electronic energies; best shapes found; from a machine-learned potential)

CC1=C(F)C(F)(S)N(CF)N1 < CC(=N)/C(F)=C(/F)N(S)CF < C[C@@H]1NN(CF)[C@@]2(F)S[C@@]12F < CC1=C(F)C(F)([S-])[NH+](CF)N1
0.0, 0.2 ± 0.8, 3.4 ± 0.8, 23.2 ± 0.8

O=CN(CCCl)C(=O)S < O=CC(Cl)CNC(=O)S < O[C@@H]1OC(S)=NC[C@H]1Cl < O=C(S)N1C[C@@H](Cl)[C@@H]1O < O=CC(Cl)C/N=C(\O)S < O=CC(Cl)C/N=C(/O)S < O/C=C(\Cl)C/N=C(\O)S
0.0, 7.4 ± 0.6, 14.7 ± 0.6, 17.9 ± 0.6, 21.6 ± 0.6, 22.1 ± 0.6, 29.8 ± 0.6

CS(=O)(=O)[C@@H]1CC[C@H]1CCO < CS1(=O)=CC(CCO)CCO1 < C=S(=O)(O)C1CCC1CCO
0.0, 37.5 ± 0.8, 47.8 ± 0.8

C=C(c1cccs1)C(C)CCO < OCC[C@@H]1CC[C@H]1c1cccs1 < OC/C=C/CC/C=C1/CC=CS1 < C1=C[C@@H]2OCC[C@@H]3CC[C@H]3[C@H]2S1
0.0, 4.6 ± 0.8, 20.6 ± 0.8, 21.8 ± 0.8

C=C(C)CC < C/C=C/CC < C=CCCC < CC1CCC1
0.0, 1.0 ± 0.2, 3.2 ± 0.2, 6.5 ± 0.2

C=C1CC(CC)=CN1C < CCC1=CN(C)[C@@H]2C[C@H]12 < C=C1CC1(/C=N/C)CC < C=C1[CH-]C(CC)=C[NH+]1C
0.0, 13.6 ± 0.6, 30.3 ± 0.6, 43.6 ± 0.6

C[C@@H]1C(=O)/C(=C/O)C[C@H]1Cl < O=C1/C(=C/O)CCC1CCl < C=C1C(=O)[C@@H](C)[C@H](Cl)[C@@H]1O < CC(=C=O)C(=O)C(C)CCl < C=C(C=O)C(=O)C(C)CCl < C[C@@]1(C=O)C[C@H](CCl)C1=O
0.0, 1.9 ± 0.7, 6.2 ± 0.7, 7.9 ± 0.7, 16.6 ± 0.7, 18.0 ± 0.7

C=N/N=C\NC(C)=O < CC1(N)C=NN=CO1 < C=C1OCN=NC1N < C[C@@]12N[C@@H]1N=NCO2 < CC1=NC1/N=N\CO
0.0, 11.6 ± 0.6, 31.2 ± 0.6, 41.2 ± 0.6, 61.7 ± 0.6

C=CC(=C=CC)C=O < C=C=C=C(C=C)CO < C=C=C(C#CC)CO < C=CC1(C#CC)CO1 < C=C=C1[C@@H](C)[C@@]12CO2
0.0, 21.2 ± 0.3, 24.8 ± 0.3, 25.6 ± 0.3, 51.8 ± 0.3

C=NC1=C(N)C(C)OC1=O < C=C/C(N)=C1/NCOC1=O < C=C/C(N)=C(/N=C)C(=O)O < C=CC(=N)/C(=N\C)C(=O)O < C=NC1=C(O)OCC=C1N < N[C@@]12[C@H]3CCN1[C@]32C(=O)O < C=NC1=C(O)O[C@@H]2C[C@]12N < C=NC(=C=O)/C(N)=C\CO
0.0, 8.6 ± 0.7, 14.8 ± 0.7, 25.1 ± 0.7, 29.0 ± 0.7, 41.6 ± 0.8, 46.3 ± 0.7, 49.7 ± 0.7